Calculated reactions, lowest barriers found (gas phase, electronic energies; products apart, ions in contact; closed-shell steps only; ±0.03 eV)

Reactions of [O-]c1cccc(Oc2ccccc2)c1

| product | reaction energy (eV) | barrier (eV) | kind |
|---|---|---|---|
| Oc1[c-]c(Oc2ccccc2)ccc1 | 1.41 | 2.37 | [1,3] hydrogen shift |
| Oc1[c-]ccc(Oc2ccccc2)c1 | 1.69 | 2.49 | [1,3] hydrogen shift |

* * *

Reactions of CN(N)[C@]1(C)ONO[C@H]1O

| product | reaction energy (eV) | barrier (eV) | kind |
|---|---|---|---|
| CN(N)C(C)(C=O)ONO | 0.46 | 2.13 |  |
| CC(ONOC=O)N(C)N | -0.06 | 3.83 |  |

* * *

Reactions of CC1=C(CN)CCOC1C

| product | reaction energy (eV) | barrier (eV) | kind |
|---|---|---|---|
| C=C(CN)/C(C)=C\C.C=O | 1.52 | 2.63 | retro-[4+2] cycloaddition |
| C=C/C(CN)=C(/C)C(C)O | 0.62 | 3.31 |  |
| C[C@H]1OCC[C@]2(CN2)[C@@H]1C | 0.38 | 3.50 |  |
| C=N.CC1=CCCOC1C | 0.98 | 4.50 |  |

* * *

Reactions of CN1N[C@H](O)OP(C)[C@]1(N)Br

| product | reaction energy (eV) | barrier (eV) | kind |
|---|---|---|---|
| CN1NC(O)[O+]=P(C)=C1N.[Br-] | -0.24 | 0.30 | dissociation |
| CN1N=COP(C)C1(N)Br.O | 0.06 | 2.66 | loss of water |
| C=N[C@@](N)(Br)P(C)O[C@H](N)O | -0.60 | 3.28 |  |
| CPC(N)(Br)N(C)NC(=O)O | -0.09 | 3.39 |  |